Lowest calculated barriers found (electronic energies, gas phase; products apart; from a machine-learned potential, ±0.8 kcal/mol)

Start: C/C=C(/C)C(C)C/C=C/N=O
1. C=C[C@@H](N=O)[C@@H](C)/C(C)=C/C; energy change +5.7 kcal/mol; Ea = 37.5 kcal/mol
2. C/C=C(/C)C(C)CC=C=NO; energy change +4.5 kcal/mol; Ea = 63.9 kcal/mol
3. C.C=C/C(C)=C/C/C=C/N=O; energy change +18.2 kcal/mol; Ea = 86.5 kcal/mol